[1,2] hydrogen shift, calculated (electronic energies, gas phase; closed-shell steps only; machine-learned potential, ±2 kJ/mol)

(barrier, reaction energy; kJ/mol)
- OC/C(F)=N/S → OC/C(F)=[NH+]/[S-]: 226, 62
- CCCC(CCO)SS → CCCC(CCO)[SH]=S: 177, 83
- N#CC1=NPCC1 → N#C[C-]1CCP=[NH+]1: 214, 45
- CC1(C)CN=NN1 → CC1(C)CN=[NH+][N-]1: 265, 64
- C/N=C1/CN(C)C2(CC2)C1=S → C=[NH+]C1=C([S-])C2(CC2)N(C)C1: 253, 27
- CC1=C(F)C(C(C)C)NCC1 → CC1=C(F)C(C(C)C)[NH2+][CH-]C1: 363, 260